Lowest calculated barriers found (gas phase, no zero-point energy; reactants and products apart; from a machine-learned potential)

From C=C(C)SCN.CCSOC
* CCSC(C)(COC)SCN, Ea = 54.1 ± 0.8 kcal/mol   ΔE = -27.1 ± 0.8 kcal/mol

From N=C1OC(NO)S1
* N=C=O.ONC=S, Ea = 22.3 ± 0.5 kcal/mol   ΔE = -9.1 ± 0.5 kcal/mol  (retro-[2+2] cycloaddition)
* N=C=S.O=CNO, Ea = 24.5 ± 0.5 kcal/mol   ΔE = -8.9 ± 0.5 kcal/mol  (retro-[2+2] cycloaddition)
* N=C1OC(O)NS1, Ea = 52.2 ± 0.6 kcal/mol   ΔE = -40.2 ± 0.5 kcal/mol

From CC(=S)/C(Br)=C/P
* CC1=C(Br)C(P)S1, Ea = 26.3 ± 0.5 kcal/mol   ΔE = -0.5 ± 0.5 kcal/mol  (ring closure (ring of 4))
* C/C(S)=C(\Br)C=P, Ea = 42.9 ± 0.5 kcal/mol   ΔE = -0.6 ± 0.5 kcal/mol  ([1,5] hydrogen shift)
* C=C(S)/C(Br)=C/P, Ea = 56.9 ± 0.5 kcal/mol   ΔE = 4.5 ± 0.5 kcal/mol  ([1,3] hydrogen shift)
* PC/C(Br)=C1\CS1, Ea = 65.9 ± 2.1 kcal/mol   ΔE = 10.4 ± 0.5 kcal/mol

From CC(=O)Cl.O=CO
* CC(O)(Cl)OC=O, Ea = 17.6 ± 0.5 kcal/mol   ΔE = -2.4 ± 0.5 kcal/mol  (addition)
* CC(=O)OC=O.Cl, Ea = 33.0 ± 0.5 kcal/mol   ΔE = 3.6 ± 0.5 kcal/mol
* C=C(Cl)OC(O)O, Ea = 43.2 ± 0.5 kcal/mol   ΔE = 22.5 ± 0.5 kcal/mol  (addition)

From S=C1[BH-]2[NH2+]C21
* S=C1[BH2-][NH+]=C1, Ea = 54.5 ± 2.0 kcal/mol   ΔE = -7.8 ± 0.5 kcal/mol
* SC1=C2[NH2+][BH-]12, Ea = 55.2 ± 0.4 kcal/mol   ΔE = 20.4 ± 0.4 kcal/mol  ([1,3] hydrogen shift)

From C/C(N)=C\C(C)C1=C(O)C1
* C[C@@H](N)[C@H]1[C@H](C)[C@]12CC2=O, Ea = 39.5 ± 0.7 kcal/mol   ΔE = -9.2 ± 0.7 kcal/mol
* CC(=C=O)C(C)/C=C(\C)N, Ea = 57.6 ± 0.7 kcal/mol   ΔE = -40.6 ± 0.7 kcal/mol
* C[C@@H](N)[C@H]1[C@H](C)[C@]12C=C2O, Ea = 64.0 ± 0.7 kcal/mol   ΔE = 16.4 ± 0.7 kcal/mol
* C=C(O)/C=C(C)\C=C(/C)N, Ea = 64.4 ± 0.7 kcal/mol   ΔE = -42.6 ± 0.7 kcal/mol
* CC(=N)CC(C)C1=C(O)C1, Ea = 64.5 ± 0.7 kcal/mol   ΔE = -11.2 ± 0.7 kcal/mol  ([1,3] hydrogen shift)
* C[C@@H]1[C@@H]2[C@@]13C[C@@]3(O)[C@@]2(C)N, Ea = 65.8 ± 2.1 kcal/mol   ΔE = 17.8 ± 0.7 kcal/mol
* C/C=C/C(C)=N.OC1=CC1, Ea = 82.4 ± 0.7 kcal/mol   ΔE = 19.3 ± 0.7 kcal/mol

From C=CO.O=C(Cl)Cc1ccc(Cl)cc1
* O=C(Cl)CC1=C[C@@H]2C(Cl)=C[C@H]1C[C@H]2O, Ea = 36.2 ± 1.0 kcal/mol   ΔE = 0.8 ± 1.0 kcal/mol  ([4+2] cycloaddition)
* C=COC(O)(Cl)Cc1ccc(Cl)cc1, Ea = 41.0 ± 1.0 kcal/mol   ΔE = -4.1 ± 1.0 kcal/mol  (addition)
* O=CCC1CC(Cl)=CC=C1CC(=O)Cl, Ea = 45.2 ± 1.0 kcal/mol   ΔE = -0.7 ± 1.0 kcal/mol  (addition)
* O=CCC1(CC(=O)Cl)C=CC(Cl)=CC1, Ea = 48.8 ± 1.0 kcal/mol   ΔE = 3.3 ± 1.0 kcal/mol  (addition)
* C=C(O)C1C=C(CC(=O)Cl)CC=C1Cl, Ea = 61.6 ± 1.0 kcal/mol   ΔE = 6.1 ± 1.0 kcal/mol  (addition)
* O=CCC1C=C(Cl)CC=C1CC(=O)Cl, Ea = 63.5 ± 1.1 kcal/mol   ΔE = -0.3 ± 1.0 kcal/mol  (addition)
* C=C(O)[C@]1(CC(=O)Cl)C=C[C@@H](Cl)C=C1, Ea = 63.9 ± 1.0 kcal/mol   ΔE = 10.1 ± 1.0 kcal/mol  (addition)
* C=CO[C@@H]1C=C(Cl)C=C[C@H]1CC(=O)Cl, Ea = 68.6 ± 1.0 kcal/mol   ΔE = 19.5 ± 1.0 kcal/mol  (addition)

From C[C@@H]1[C@H](F)[C@]12C=N2
* [C-]#[N+][C@H]1[C@H](C)[C@@H]1F, Ea = 45.3 ± 0.5 kcal/mol   ΔE = -29.7 ± 0.5 kcal/mol
* C=CC(F)C1=NC1, Ea = 47.5 ± 0.5 kcal/mol   ΔE = -17.4 ± 0.5 kcal/mol
* C/C=C\C1(F)C=N1, Ea = 50.1 ± 0.6 kcal/mol   ΔE = -23.5 ± 0.5 kcal/mol
* C=CC(F)C1=CN1, Ea = 60.4 ± 0.6 kcal/mol   ΔE = 15.7 ± 0.5 kcal/mol
* CC1=C(C=N)C1F, Ea = 66.2 ± 2.1 kcal/mol   ΔE = -22.1 ± 0.5 kcal/mol
* CC1C(F)=C1C=N, Ea = 78.0 ± 2.1 kcal/mol   ΔE = -8.2 ± 0.5 kcal/mol
* C/C=C(/F)C1C=N1, Ea = 84.5 ± 2.1 kcal/mol   ΔE = -21.1 ± 0.5 kcal/mol

From CSCC(=O)Cl
* CSC=C=O.Cl, Ea = 44.7 ± 0.4 kcal/mol   ΔE = 26.6 ± 0.5 kcal/mol  (loss of hydrogen chloride)
* C=C(O)Cl.C=S, Ea = 54.4 ± 0.4 kcal/mol   ΔE = 44.2 ± 0.4 kcal/mol
* Cl.O=C1CSC1, Ea = 68.8 ± 0.4 kcal/mol   ΔE = 19.1 ± 0.4 kcal/mol  (loss of hydrogen chloride)
* CS/C=C(/O)Cl, Ea = 73.1 ± 0.4 kcal/mol   ΔE = 19.3 ± 0.4 kcal/mol  ([1,3] hydrogen shift)
* CSC(Cl)C=O, Ea = 90.2 ± 0.4 kcal/mol   ΔE = 12.8 ± 0.4 kcal/mol

From C1=CCC=C1.O=C(Cl)Cc1ccc(Cl)cc1
* O=C(Cl)CC1=CC=C(Cl)[C@@H]2[C@H]1[C@@H]1C=C[C@H]2C1, Ea = 30.2 ± 1.2 kcal/mol   ΔE = 0.6 ± 1.1 kcal/mol  ([4+2] cycloaddition)

From BC.COCC(=O)Cl
* CBOC(Cl)COC, Ea = 7.4 ± 0.6 kcal/mol   ΔE = -49.7 ± 0.6 kcal/mol  (addition)
* COC/C=[O+]\[BH-](C)Cl, Ea = 9.2 ± 0.6 kcal/mol   ΔE = -38.8 ± 0.6 kcal/mol
* CBC(OC)C(=O)Cl.[H][H], Ea = 27.8 ± 0.6 kcal/mol   ΔE = 1.3 ± 0.6 kcal/mol

From OC#CS
* [OH+]=C=C[S-], Ea = 44.2 ± 0.3 kcal/mol   ΔE = 18.8 ± 0.3 kcal/mol  ([1,2] hydrogen shift)
* [O-]C=C=[SH+], Ea = 57.2 ± 0.3 kcal/mol   ΔE = 13.2 ± 0.3 kcal/mol  ([1,2] hydrogen shift)